Lowest calculated barriers found (gas phase, electronic energies; reactants and products apart; closed-shell steps only)

Reactions of C#CCNC(C)=O.c1ccncc1

| product | barrier (kcal/mol) | reaction energy (kcal/mol) | kind |
|---|---|---|---|
| CC(=O)NCC1=C[C@H]2C=C[C@@H]1C=N2 | 31.6 ± 0.9 | -16.4 ± 0.9 | [4+2] cycloaddition |

Reactions of CC(N)=O.COO

| product | barrier (kcal/mol) | reaction energy (kcal/mol) | kind |
|---|---|---|---|
| CC(N)=O.C[OH+][O-] | 33.0 ± 0.5 | +43.6 ± 0.5 |  |
| COOC(C)=O.N | 40.1 ± 0.5 | -0.9 ± 0.5 |  |
| COC(C)(N)OO | 69.0 ± 0.5 | +1.6 ± 0.5 |  |

Reactions of Cl.NC(=O)CCCO

| product | barrier (kcal/mol) | reaction energy (kcal/mol) | kind |
|---|---|---|---|
| NC(O)(Cl)CCCO | 17.2 ± 0.6 | +7.3 ± 0.6 | addition |
| N.O=C(Cl)CCCO | 24.3 ± 0.6 | +10.8 ± 0.6 |  |

Reactions of CCSC(=N)C(=O)SC(=O)F

| product | barrier (kcal/mol) | reaction energy (kcal/mol) | kind |
|---|---|---|---|
| CCSC1=[NH+]C([O-])(F)SC1=O | 10.5 ± 0.8 | +10.0 ± 0.8 | ring closure (ring of 5) |

Reactions of C=C(C)NNC.C=C(O)C(N)=O

| product | barrier (kcal/mol) | reaction energy (kcal/mol) | kind |
|---|---|---|---|
| C=C(OC(C)(C)NNC)C(N)=O | 24.1 ± 0.9 | -11.9 ± 0.8 | addition |
| CN/N=C(\C)CC(C)(O)C(N)=O | 25.8 ± 0.8 | -35.8 ± 0.8 | addition |

Reactions of C/C=C1\NC=C=C(C)C1F

| product | barrier (kcal/mol) | reaction energy (kcal/mol) | kind |
|---|---|---|---|
| C#C[C@]1(C)[C@H](C)C(=N)[C@H]1F | 45.5 ± 2.1 | -3.0 ± 0.7 | [3,3] sigmatropic shift |
| C=C=C(C)C(F)C(=N)C=C | 69.7 ± 0.8 | -10.5 ± 0.7 |  |

Reactions of CC1(BN)CC1.C[C@]1(N)O[C@@H]1F

| product | barrier (kcal/mol) | reaction energy (kcal/mol) | kind |
|---|---|---|---|
| CC(N)(CF)OB(N)C1(C)CC1 | 51.5 ± 0.8 | -59.7 ± 0.8 |  |

Reactions of C=NC(C(=O)CC)N(O)CN

| product | barrier (kcal/mol) | reaction energy (kcal/mol) | kind |
|---|---|---|---|
| C#N.CC/C(O)=C/N(O)CN | 49.3 ± 0.8 | +15.1 ± 0.8 | loss of hydrogen cyanide |
| C=N/C=N/CN.CCC(=O)O | 49.7 ± 0.8 | -33.0 ± 0.8 |  |
| C=N/C(=C(/O)CC)N(O)CN | 56.7 ± 0.8 | +4.6 ± 0.8 |  |
| C=N/C(=C(/[O-])CC)[NH+](O)CN | 62.5 ± 0.8 | +15.0 ± 0.8 | [1,2] hydrogen shift |
| C=NC(/N=C/N)C(=O)CC.O | 64.5 ± 0.8 | -34.0 ± 0.8 | loss of water |

Reactions of CC(=O)NOC(F)(F)F.c1c[nH]cn1

| product | barrier (kcal/mol) | reaction energy (kcal/mol) | kind |
|---|---|---|---|
| C[C@]1(NOC(F)(F)F)O[C@H]2C=N[C@@H]1N2 | 42.9 ± 1.0 | +24.3 ± 1.0 | [4+2] cycloaddition |
| CC(O)(NOC(F)(F)F)n1ccnc1 | 47.1 ± 1.0 | -2.9 ± 1.0 | addition |

Reactions of CC1(CCl)CCCCO1

| product | barrier (kcal/mol) | reaction energy (kcal/mol) | kind |
|---|---|---|---|
| C/C(=C/Cl)CCCCO | 70.0 ± 0.6 | +14.5 ± 0.7 |  |
| C=C(CCl)CCCCO | 73.4 ± 0.6 | +16.9 ± 0.6 |  |
| CC1(C)CCCC(Cl)O1 | 77.7 ± 0.6 | -4.8 ± 0.6 |  |
| C[C@]12CC[C@H](CO1)C2.Cl | 79.4 ± 0.6 | +7.4 ± 0.6 | loss of hydrogen chloride |
| C/C(=C/CCCO)CCl | 81.1 ± 0.6 | +14.9 ± 0.6 |  |
| C=CCCC(C)(O)CCl | 81.7 ± 0.6 | +11.2 ± 0.6 |  |
| C/C(=C\CCCO)CCl | 83.7 ± 0.6 | +15.4 ± 0.7 |  |
| CC(=O)CCCCCCl | 116.8 ± 2.1 | -2.0 ± 0.6 |  |

Reactions of C/C(C=O)=N/CC(C)O

| product | barrier (kcal/mol) | reaction energy (kcal/mol) | kind |
|---|---|---|---|
| C=NC(C)C=O.CC=O | 51.3 ± 0.6 | +18.7 ± 0.6 | loss of acetaldehyde |
| C/C=N/CC(C)OC=O | 77.8 ± 0.6 | -12.8 ± 0.6 |  |
| C/N=C(/C)C=O.CC=O | 92.2 ± 0.6 | +17.8 ± 0.6 | loss of acetaldehyde |
| C.C/C(C=O)=N/CC=O | 92.5 ± 0.6 | +15.3 ± 0.6 | loss of methane |

Reactions of C=CO.NC(=O)CCCl

| product | barrier (kcal/mol) | reaction energy (kcal/mol) | kind |
|---|---|---|---|
| CC=O.N=C(O)CCCl | 16.4 ± 0.6 | +2.6 ± 0.6 |  |
| C=COC(N)(O)CCCl | 33.8 ± 0.6 | +3.6 ± 0.6 | addition |
| CC(O)O/C(N)=C\CCl | 42.1 ± 0.6 | +0.8 ± 0.6 | addition |
| N=C(CCCl)OCCO | 58.9 ± 0.6 | +2.1 ± 0.6 | addition |
| NC(CCCl)OCC=O | 67.8 ± 0.7 | +7.3 ± 0.6 | addition |
| C=C(O)C(N)(O)CCCl | 75.8 ± 0.6 | -1.3 ± 0.6 | addition |
| O=C(CCCl)NCCO | 78.6 ± 0.6 | -17.7 ± 0.6 | addition |
| C=COC(N)=O.CCCl | 81.4 ± 0.6 | -5.0 ± 0.6 |  |